Calculated start, saddle point and product (electronic energies, gas phase; ±3 kJ/mol)

ON(CS)C1OCCO1 → O[NH+](C[S-])C1OCCO1 ([1,3] hydrogen shift)

Start (Å)
O 1.51 0.67 0.70
N 1.15 -0.22 -0.35
C 1.60 -1.56 0.05
S 1.51 -2.74 -1.31
C -0.27 -0.14 -0.56
O -0.96 -0.28 0.68
C -1.86 0.82 0.80
C -1.23 1.87 -0.09
O -0.66 1.07 -1.12
H 0.93 0.43 1.44
H 1.00 -1.98 0.86
H 2.62 -1.45 0.39
H 2.38 -2.10 -2.10
H -0.54 -0.95 -1.24
H -2.85 0.52 0.43
H -1.93 1.10 1.84
H -0.45 2.43 0.43
H -1.94 2.55 -0.54

Saddle point (Å), 137 kJ/mol above the start
O 1.61 0.54 0.59
N 1.13 -0.49 -0.25
C 1.50 -1.89 0.16
S 1.79 -2.53 -1.50
C -0.33 -0.34 -0.46
O -0.92 -0.16 0.81
C -1.73 1.02 0.74
C -1.07 1.81 -0.37
O -0.62 0.76 -1.24
H 1.03 0.48 1.37
H 0.69 -2.36 0.73
H 2.39 -1.81 0.77
H 1.65 -0.82 -1.36
H -0.65 -1.25 -0.96
H -2.75 0.75 0.50
H -1.69 1.50 1.71
H -0.23 2.40 -0.02
H -1.76 2.43 -0.93

Product (Å), +95 kJ/mol from the start
O 1.50 0.55 0.75
N 1.16 -0.45 -0.19
C 1.58 -1.88 0.16
S 1.58 -2.76 -1.37
C -0.33 -0.37 -0.52
O -0.98 -0.24 0.70
C -1.75 0.97 0.66
C -1.08 1.76 -0.44
O -0.59 0.73 -1.30
H 0.90 0.34 1.49
H 0.85 -2.21 0.90
H 2.55 -1.75 0.63
H 1.68 -0.23 -1.05
H -0.53 -1.30 -1.05
H -2.79 0.72 0.41
H -1.71 1.44 1.63
H -0.26 2.37 -0.07
H -1.77 2.37 -1.02

Changing bonds at start, saddle and product (Å; atoms numbered as listed): S4–H13 1.34, 1.72, 2.55; N2–H13 2.84, 1.26, 1.03